Calculated reactions, lowest barriers found (electronic energies, gas phase; products apart; closed-shell steps only; ±1.5 kJ/mol)

CCCC1(O)CCOC1
* CCCC1=COCC1.O, barrier 303 kJ/mol; energy change 49 kJ/mol  (loss of water)
* CCCC(=O)COCC, barrier 349 kJ/mol; energy change 19 kJ/mol
* C=CC(O)(CO)CCC, barrier 350 kJ/mol; energy change 36 kJ/mol
* CCCC(=O)CCOC, barrier 361 kJ/mol; energy change 21 kJ/mol